Calculated relative energies of isomers, kJ/mol (electronic energies, gas phase; best shapes found; ±1.8 kJ/mol)

isomer,energy
C=C[C@H]1CC(=O)C[C@H]1O,0
C=C[C@H]1CC(=O)C[C@@H]1O,3
C=C1CC(/C=C/O)CO1,73
C=C1CC(O)C=CCO1,84
C=C(C)OC/C=C\C=O,102
C[C@]12C[C@@]1(O)C=CCO2,113

isomer,energy
CC[Si](C)(C)S,0
C[Si](C)(C)CS,71
CC[SiH](C)CS,128

isomer,energy
NCCCC(O)Cl,0
NCCC(Cl)CO,10
NCC(CO)CCl,21

isomer,energy
O=C(O)CC(Cl)Br,0
O=C(O)C(Cl)CBr,1
OC(O)=CC(Cl)Br,99